Calculated reactions, lowest barriers found (electronic energies, gas phase; products apart; closed-shell steps only; from a machine-learned potential, ±4 kJ/mol)

C#CCNC(C(=O)O)[Si](C)(C)C
→ C#C.C=NC(C(=O)O)[Si](C)(C)C: Ea = 314 kJ/mol, ΔE 97 kJ/mol
→ C#CC/N=C/[Si](C)(C)C.O.[C-]#[O+]: Ea = 316 kJ/mol, ΔE 154 kJ/mol
→ C.C#CCNC(C(=O)O)=[Si](C)C: Ea = 344 kJ/mol, ΔE 195 kJ/mol